Calculated reactions, lowest barriers found (gas phase, no zero-point energy; relative to separate molecules; products apart, ions in contact; closed-shell steps only; from a machine-learned potential)

From C=CC/C=[NH+]/COC
→ COC[N+]1=CCCC1: ΔE = -19.1 ± 0.6 kcal/mol, barrier 56.4 ± 0.6 kcal/mol
→ C=O.C=[NH+][C@@H]1C[C@H]1C: ΔE = 15.6 ± 0.6 kcal/mol, barrier 69.5 ± 0.6 kcal/mol  (loss of formaldehyde)
→ C#C.C=C[NH2+]COC: ΔE = 46.8 ± 0.6 kcal/mol, barrier 72.4 ± 0.6 kcal/mol  (loss of acetylene)

* * *

From C=C(F)O[C@@H](NN)[C@H](C)CO
→ CC(/C=N/N)CO.CC(=O)F: ΔE = -17.6 ± 0.8 kcal/mol, barrier 17.4 ± 0.8 kcal/mol
→ C=C(O)F.CC(/C=N/N)CO: ΔE = 7.5 ± 0.8 kcal/mol, barrier 24.3 ± 0.8 kcal/mol
→ C=C(F)O/C=C(/C)CO.NN: ΔE = 25.0 ± 0.8 kcal/mol, barrier 78.1 ± 0.8 kcal/mol
→ C#CF.C[C@H](CO)[C@@H](O)NN: ΔE = 52.5 ± 0.8 kcal/mol, barrier 88.1 ± 0.8 kcal/mol
→ C[C@H]1[C@H](NN)O[C@](C)(F)[C@H]1O: ΔE = -30.1 ± 0.8 kcal/mol, barrier 95.9 ± 0.8 kcal/mol

* * *

From CC1=C(NP)C1.NC(Br)O[SiH3]
→ C[C@@]1([SiH2]O[C@@H](N)Br)C[C@H]1NP: ΔE = -49.9 ± 0.8 kcal/mol, barrier 28.4 ± 0.8 kcal/mol  (addition)

* * *

From C/C(S)=C1\CCNCO1
→ C=NCCC(=O)C(C)S: ΔE = 0.6 ± 0.6 kcal/mol, barrier 42.2 ± 0.7 kcal/mol
→ C=NCC/C(O)=C(\C)S: ΔE = 7.4 ± 0.6 kcal/mol, barrier 48.5 ± 0.9 kcal/mol

* * *

From C[C@@]1(CN)N[C@@H]1N
→ CC(N)(C=N)CN: ΔE = -14.5 ± 0.5 kcal/mol, barrier 49.4 ± 0.5 kcal/mol
→ CC1(CN)C=N1.N: ΔE = 26.4 ± 0.5 kcal/mol, barrier 61.6 ± 0.5 kcal/mol  (loss of ammonia)
→ CC(N)C(=N)CN: ΔE = -14.0 ± 0.5 kcal/mol, barrier 64.4 ± 0.5 kcal/mol
→ CC(CN)/N=C/N: ΔE = -19.0 ± 0.5 kcal/mol, barrier 68.0 ± 0.5 kcal/mol
→ C=C(CN)C(N)N: ΔE = -6.3 ± 0.5 kcal/mol, barrier 70.4 ± 0.5 kcal/mol
→ C/C(CN)=N/CN: ΔE = -6.3 ± 0.5 kcal/mol, barrier 70.8 ± 0.5 kcal/mol

* * *

From C=C=C=C(N)C(F)Cl
→ CC#CC(=N)C(F)Cl: ΔE = -10.7 ± 0.6 kcal/mol, barrier 48.5 ± 0.6 kcal/mol  ([1,5] hydrogen shift)
→ N/C(C#CCCl)=C\F: ΔE = -4.7 ± 0.6 kcal/mol, barrier 50.2 ± 0.6 kcal/mol  ([1,5] shift of a group)
→ C=C=CC(=N)C(F)Cl: ΔE = -10.5 ± 0.6 kcal/mol, barrier 52.8 ± 0.6 kcal/mol  ([1,3] hydrogen shift)
→ CC#C/C(N)=C(\F)Cl: ΔE = -6.7 ± 0.6 kcal/mol, barrier 59.3 ± 0.6 kcal/mol  ([1,5] hydrogen shift)

* * *

From BC(C)C#N
→ CCBC#N: ΔE = -16.3 ± 0.4 kcal/mol, barrier 32.4 ± 0.3 kcal/mol
→ CBCC#N: ΔE = -15.7 ± 0.3 kcal/mol, barrier 49.2 ± 0.4 kcal/mol
→ [C-]#[N+]BCC: ΔE = -13.5 ± 0.3 kcal/mol, barrier 63.0 ± 0.3 kcal/mol
→ BC(C)=C=N: ΔE = 11.0 ± 0.4 kcal/mol, barrier 72.5 ± 0.4 kcal/mol
→ CC1[BH-]2[NH+]=C21: ΔE = 28.1 ± 0.3 kcal/mol, barrier 73.7 ± 0.4 kcal/mol
→ BC1N=C1C: ΔE = 32.1 ± 0.3 kcal/mol, barrier 79.6 ± 2.0 kcal/mol
→ B/C=C/C#N.[H][H]: ΔE = 32.3 ± 0.3 kcal/mol, barrier 83.8 ± 0.4 kcal/mol  (loss of hydrogen)

* * *

From CC(O)=C=CF.O=C=C([S-])C=[OH+]
→ CC(O)=C=CF.O=C=C(S)C=O: ΔE = -11.6 ± 0.8 kcal/mol, barrier -0.6 ± 0.8 kcal/mol
→ CC(O)/C(=C\F)OC1=C(O)C1=S: ΔE = -4.8 ± 0.8 kcal/mol, barrier 72.1 ± 0.9 kcal/mol

* * *

From CN1COCC1(C)[SiH3]
→ C=O.C=[N+](C)[C-](C)[SiH3]: ΔE = 45.9 ± 0.6 kcal/mol, barrier 42.3 ± 0.6 kcal/mol  (retro-[3+2] cycloaddition)
→ C=[N+](C)[C-](C)CO[SiH3]: ΔE = 8.3 ± 0.6 kcal/mol, barrier 47.3 ± 0.6 kcal/mol
→ C[NH+]1COCC1(C)[SiH2-]: ΔE = 40.0 ± 0.6 kcal/mol, barrier 50.8 ± 0.6 kcal/mol  ([1,3] hydrogen shift)
→ C=C([SiH3])COCNC: ΔE = 9.4 ± 0.6 kcal/mol, barrier 65.1 ± 0.6 kcal/mol
→ C/N=C(\C)COC[SiH3]: ΔE = 7.2 ± 0.6 kcal/mol, barrier 81.1 ± 2.1 kcal/mol
→ C/N=C(\C)C[SiH3].C=O: ΔE = 11.2 ± 0.6 kcal/mol, barrier 87.5 ± 2.1 kcal/mol  (loss of formaldehyde)
→ CN(CO)C1(C)C[SiH2]1: ΔE = 12.9 ± 0.6 kcal/mol, barrier 90.8 ± 2.1 kcal/mol

* * *

From CC(C)=CC(CN)[SiH](C)C
→ C=N.CC(C)/C=C\[SiH](C)C: ΔE = 23.9 ± 0.7 kcal/mol, barrier 57.8 ± 0.7 kcal/mol
→ CC(C)[C@@H]1[C@H](CN)[Si]1(C)C: ΔE = 13.1 ± 0.7 kcal/mol, barrier 76.3 ± 0.8 kcal/mol
→ C.C/[SiH]=C(/C=C(C)C)CN: ΔE = 46.5 ± 0.7 kcal/mol, barrier 95.5 ± 0.7 kcal/mol  (loss of methane)
→ C=N.CC(C)=CC[SiH](C)C: ΔE = 20.5 ± 0.7 kcal/mol, barrier 99.4 ± 0.7 kcal/mol

* * *

From C[C@@H](F)[C@@H]1C[C@@H]2[SiH2][C@@]21O
→ C[C@@H](F)[C@@H]1CC[SiH2]C1=O: ΔE = -43.9 ± 0.7 kcal/mol, barrier 62.8 ± 0.7 kcal/mol
→ C[C@@H](F)CC[C@@H]1[SiH2]C1=O: ΔE = -2.0 ± 0.7 kcal/mol, barrier 84.3 ± 0.6 kcal/mol

* * *

From COC1(C2=CNO2)C=C1
→ COC1(C(=O)C=N)C=C1: ΔE = -60.0 ± 0.6 kcal/mol, barrier 17.6 ± 0.6 kcal/mol  (ring opening)
→ C1=C(C2=CNO2)C1.C=O: ΔE = 10.4 ± 0.6 kcal/mol, barrier 46.2 ± 0.6 kcal/mol  (loss of formaldehyde)
→ COC1(C2[C]NO2)C=C1: ΔE = 28.4 ± 0.6 kcal/mol, barrier 59.6 ± 0.7 kcal/mol  ([1,2] hydrogen shift)